Calculated reactions, lowest barriers found (gas phase, no zero-point energy; reactants and products apart; closed-shell steps only; machine-learned potential)

{"reactant": "CC(C)=C=C1CCSC1", "reactions_kcal_mol": [{"product": "C=C(C=C(C)C)CC=S", "reaction_energy": 4.8, "barrier": 67.3, "error": 2.1}]}

---

{"reactant": "C=C(C)[C@H](O)C[C@@H]1C[C@H]1N", "reactions_kcal_mol": [{"product": "C=C(C)C(O)CCCC=N", "reaction_energy": -12.1, "barrier": 62.3, "error": 0.7}, {"product": "C=C(C)C(O)C/C=C(\\C)N", "reaction_energy": -13.8, "barrier": 67.2, "error": 2.1}, {"product": "C=CC.N[C@@H]1C[C@H]1CC=O", "reaction_energy": 15.3, "barrier": 88.7, "error": 0.7, "type": "loss of propene"}, {"product": "C=C(C)C=O.C[C@@H]1C[C@H]1N", "reaction_energy": 8.9, "barrier": 89.5, "error": 0.7}]}

---

{"reactant": "COC1=C(C)OSCC(S)=C1", "reactions_kcal_mol": [{"product": "CO/C(=C/C1(S)CS1)C(C)=O", "reaction_energy": -11.9, "barrier": 25.6, "error": 2.2, "type": "[1,5] shift of a group"}, {"product": "COC1=CC(S)=CSOC1C", "reaction_energy": -4.4, "barrier": 34.3, "error": 0.8, "type": "[1,5] hydrogen shift"}, {"product": "C=C(S)/C=C(/OC)C1(C)OS1", "reaction_energy": 18.8, "barrier": 50.0, "error": 0.8, "type": "[1,5] shift of a group"}, {"product": "COC1=C(C)OSCC(=S)C1", "reaction_energy": -0.3, "barrier": 55.6, "error": 0.8, "type": "[1,3] hydrogen shift"}, {"product": "C=C=C(/C=C(/S)CSO)OC", "reaction_energy": 25.5, "barrier": 81.0, "error": 0.8}]}

---

{"reactant": "CCC1(C)C=N1.O=C1OON1O", "reactions_kcal_mol": [{"product": "CC[C@]1(C)N[C@H]1[N+](=O)C(=O)O[O-]", "reaction_energy": -22.2, "barrier": 8.8, "error": 0.9}]}

---

{"reactant": "CCC=C=COCC(C)F", "reactions_kcal_mol": [{"product": "C#CCCC.CC(F)C=O", "reaction_energy": 8.1, "barrier": 49.8, "error": 0.7}, {"product": "C=C(C)F.CC/C=C/C=O", "reaction_energy": -11.8, "barrier": 51.5, "error": 0.7}, {"product": "C/C=C/OC=C=CCC.F", "reaction_energy": 14.4, "barrier": 64.3, "error": 0.7, "type": "loss of hydrogen fluoride"}, {"product": "C#C/C=C\\C.CC(F)CO", "reaction_energy": 12.3, "barrier": 72.1, "error": 0.7}, {"product": "C[C@H](F)CO[C@H]1C=CCC1", "reaction_energy": -27.9, "barrier": 108.8, "error": 0.7}]}

---

{"reactant": "C=C(CC)C(C)C=O", "reactions_kcal_mol": [{"product": "C/C=C1\\C[C@H](O)[C@H]1C", "reaction_energy": 11.6, "barrier": 60.4, "error": 0.3}, {"product": "CCC1=C(C)COC1", "reaction_energy": -0.3, "barrier": 66.2, "error": 0.3}, {"product": "C=C(CC)/C(C)=C\\O", "reaction_energy": 3.7, "barrier": 72.5, "error": 0.3, "type": "[1,3] hydrogen shift"}, {"product": "C/C=C1\\COCC1C", "reaction_energy": 1.9, "barrier": 74.6, "error": 2.0}, {"product": "C/C=C1/COCC1C", "reaction_energy": 2.3, "barrier": 76.8, "error": 2.0}, {"product": "CC[C@]1(C)C[C@H]1C=O", "reaction_energy": 2.8, "barrier": 84.1, "error": 2.0}]}